Lowest calculated barriers found (gas phase, no zero-point energy; reactants and products apart; closed-shell steps only)

product, reaction energy, barrier (kcal/mol)

From C[C@H]1C[C@]1(F)C(=O)Br
CC1CC(F)=C(Br)O1	6.9 ± 0.6	53.4 ± 2.1  ([1,3] shift of a group)
C=CC/C(F)=C(\O)Br	16.4 ± 0.6	56.3 ± 0.6
C[C@H]1CC(=O)[C@]1(F)Br	2.8 ± 0.6	69.7 ± 0.6
CC(Br)CC(F)=C=O	14.2 ± 0.6	72.5 ± 0.6
C/C=C/C(F)=C(\O)Br	10.0 ± 0.6	74.4 ± 0.6
CC1C=C1C(=O)Br.F	36.7 ± 0.6	84.6 ± 0.6  (loss of hydrogen fluoride)
From F[B-](F)(F)/[NH+]=C\C1CCC1
FB(F)NC(F)C1CCC1	14.8 ± 0.7	41.5 ± 0.7  ([1,3] shift of a group)
F.FB(F)/N=C\C1CCC1	42.6 ± 0.7	46.5 ± 0.7  (loss of hydrogen fluoride)
C=CC/C=C\[NH2+][B-](F)(F)F	1.5 ± 0.7	58.2 ± 2.1
FB(F)NCC1(F)CCC1	16.4 ± 0.7	62.2 ± 0.8
From C[C@H]1C(=O)[C@H]2C(=O)NCN21
C/C=N\CNC(=O)C=C=O	4.0 ± 0.7	52.2 ± 2.1
C[C@H]1C(=O)[C@H]2C(O)=NCN21	9.3 ± 0.7	52.5 ± 0.7  ([1,3] hydrogen shift)
C=CN1CNC(=O)C1C=O	1.2 ± 0.7	79.4 ± 0.7
CC1N=CNC(O)=CC1=O	-6.3 ± 0.7	96.9 ± 0.7
C[C@H]1C(=O)[C@@H](C=O)N1C=N	18.3 ± 0.7	97.7 ± 0.7
From CCC(C)(O)/C(C)=N/O
C=C(CC)/C(C)=N/O.O	14.7 ± 0.6	70.0 ± 0.6  (loss of water)
CC.CC(=O)/C(C)=N/O	10.1 ± 0.6	90.4 ± 0.6  (loss of ethane)
C.CCC(=O)/C(C)=N/O	7.9 ± 0.6	97.1 ± 0.7  (loss of methane)
From C/C(Br)=N/CN.C=C(F)C(N)O
C[C@](Br)(/N=C/N)[C@@](C)(F)[C@H](N)O	-34.2 ± 0.8	41.7 ± 0.8  (addition)
C=C(Br)NCN.C=C(F)C(N)O	11.3 ± 0.8	83.8 ± 0.8  (hydrogen shift, carried by another molecule)
From CC(=O)C(Cl)N(C)O
CN1O[C@](C)(O)[C@H]1Cl	11.7 ± 0.6	52.1 ± 0.6
C/C(O)=C(\Cl)N(C)O	8.1 ± 0.6	59.5 ± 0.6
C/N=C(\Cl)C(C)=O.O	-26.3 ± 0.6	61.8 ± 0.6  (loss of water)
C=NC(Cl)C(C)=O.O	-18.7 ± 0.6	65.0 ± 0.6  (loss of water)
C/C(O)=C/Cl.C=NO	18.6 ± 0.6	65.3 ± 0.6
C=C(O)C(Cl)N(C)O	11.6 ± 0.6	73.2 ± 0.6  ([1,3] hydrogen shift)
From O=NC(=C=NO)C#CF
O[N+]#CC1=C=C(F)O[N-]1	4.2 ± 0.7	13.9 ± 0.7  (ring closure (ring of 5))
From C=C1C(Cl)N1C.CSCC(=O)S
CSCC(=S)O[C@]1(C)[C@@H](Cl)N1C	-25.2 ± 0.9	15.3 ± 0.8  (addition)
CSCC(=S)O[C@]1(C)[C@H](Cl)N1C	-23.4 ± 0.9	20.3 ± 0.8  (addition)
CSCC(O)(S)CC1=C(Cl)N1C	21.7 ± 0.8	52.0 ± 0.8  (addition)